Calculated barriers (gas phase, electronic energies; relative to separate molecules; closed-shell steps only)

From FC(F)(Cl)OCP

| product | barrier (kcal/mol) |
|---|---|
| C=[PH2]OC(F)(F)Cl | 59 ± 1 |
| C=P.OC(F)(F)Cl | 59 ± 1 |
| CPOC(F)(F)Cl | 68 ± 1 |


From CC(C)[C@@H]1CCC[C@@H](N)C1=O

| product | barrier (kcal/mol) |
|---|---|
| C=CC.NC1CCCC=C1O | 61 ± 1 |
| CC(C)[C@@H]1CCC[C@H]2N[C@]21O | 63 ± 1 |
| CC(C)/C=C/CCC(N)C=O | 80 ± 1 |
| CC(C)C(C=O)CCCC=N | 95 ± 2 |
| CCCC(C(=O)C=N)C(C)C | 109 ± 1 |


From [BH3-][O+](C)COCSC

| product | barrier (kcal/mol) |
|---|---|
| C[O+]1[BH2-]CSCOC1.[H][H] | 44 ± 1 |
| BOC.COCSC | 48 ± 1 |
| [BH3-][O+](C)CO.[CH]SC | 63 ± 1 |
| BOCOCSC.C | 65 ± 1 |


From C=C=C(OC)B(C)C=O

| product | barrier (kcal/mol) |
|---|---|
| C=O.CC#CB(C)C=O | 49 ± 1 |
| C=C(C)C(=O)B(C)C=O | 70 ± 1 |
| COC1=CCCB1C=O | 100 ± 1 |


From C=C(C)CC(C)(CBr)N(C)C

| product | barrier (kcal/mol) |
|---|---|
| C=C(C)C.C=C(CBr)N(C)C | 83 ± 2 |


From N[C@@]1(O)OCCC[C@H]1O

| product | barrier (kcal/mol) |
|---|---|
| NC(=O)C(O)CCCO | 38 ± 1 |
| N.O=C1OCCCC1O | 38 ± 1 |
| N=C(O)C(O)CCCO | 55 ± 1 |
| N=C1OCCCC1O.O | 56 ± 1 |
| NC1(O)C=CCCO1.O | 77 ± 1 |
| C=CCC(O)C(N)(O)O | 84 ± 1 |


From COC12[CH-][S+]1N2CO.FC1=C(Cl)B1

| product | barrier (kcal/mol) |
|---|---|
| COC12[CH-][S+]1N2COB/C(F)=C/Cl | 22 ± 1 |


From CC1CN=NO1.S=C1NOCO1

| product | barrier (kcal/mol) |
|---|---|
| CC1CN(SC2=NOCO2)NO1 | 27 ± 1 |


From C/C=N\C#CBr.CP(C)CON

| product | barrier (kcal/mol) |
|---|---|
| C/C=N\[C]C(Br)=P(C)(C)CON | 14 ± 1 |


From O=CNC#CCO

| product | barrier (kcal/mol) |
|---|---|
| O/C=N/C#CCO | 44 ± 1 |
| C=C=C(O)NC=O | 61 ± 1 |
| C=C=C=NC=O.O | 66 ± 1 |
| O=CN=C=CCO | 77 ± 1 |


From COC(=O)C(=O)NS

| product | barrier (kcal/mol) |
|---|---|
| COC(=O)/C(O)=N\S | 48 ± 1 |
| COC1(O)C(=O)N1S | 55 ± 1 |
| COC=O.O=C=[NH+][S-] | 70 ± 1 |


From CO[C@@]1(C)C(F)=COS[C@H]1Cl

| product | barrier (kcal/mol) |
|---|---|
| CO/C(C)=C(\F)C=O.S=CCl | 32 ± 1 |
| CO[C@](C)(C=S)[C@@](F)(Cl)C=O | 45 ± 2 |
| C=O.CC1=C(F)COSC1Cl | 51 ± 1 |
| CO[C@H]1OS[C@@H](Cl)C(C)=C1F | 62 ± 1 |